Computed reactions and their energies (electronic energies, gas phase; relative to separate molecules; products apart, ions in contact; closed-shell steps only; machine-learned potential, ±0.02 eV)

Start: Br.CC(=O)OC1CN1

| product | reaction energy (eV) |
|---|---|
| CC(=O)Br.OC1CN1 | 0.32 |

Start: CCN[C@@H](SC)[C@H](Cl)NC

| product | reaction energy (eV) |
|---|---|
| CCNC(/C=[NH+]/C)SC.[Cl-] | 0.37 |
| CC/N=C/C(Cl)NC.CS | 0.79 |
| CC[NH2+]C([C]NC)SC.[Cl-] | 1.52 |
| C=C.CN[C@@H](Cl)[C@@H](N)SC | 0.98 |

Start: CC#CPCC.O=CCC(=O)O

| product | reaction energy (eV) |
|---|---|
| CCP/C=C(\C)OC(=O)CC=O | -0.97 |
| C=C=C(PCC)C(O)(O)CC=O | 0.15 |
| CCP=C=C(C)OC(O)CC=O | 0.25 |
| CC#CP(CC)C(=O)CC=O.O | 0.27 |

Start: N.N#CCC1CN1

| product | reaction energy (eV) |
|---|---|
| N=C(N)CC1CN1 | -0.47 |

Start: CCC(NP)(C(C)C)N(C)N

| product | reaction energy (eV) |
|---|---|
| C=NC(CC)(NP)C(C)C.N | -0.62 |

Start: CN(C)[C@@H]1C[C@@]1(F)Cl

| product | reaction energy (eV) |
|---|---|
| C=C(F)C(Cl)N(C)C | -0.59 |
| CN(C)C1C=C1Cl.F | 1.49 |
| CN(C)[C@@]1(F)C[C@@H]1Cl | -0.26 |

Start: CS(=O)C1CN1

| product | reaction energy (eV) |
|---|---|
| C1=NC1.CSO | 1.27 |
| C[S+](O)[C-]1CN1 | 1.78 |
| [CH2-][S+](O)C1CN1 | 1.32 |
| C1=NC1.C[SH]=O | 1.80 |
| C[S+](O)[CH-]C=N | 0.28 |
| C/[S+]=C\CN[O-] | 1.57 |
| CSNCC=O | -0.90 |

Start: C#[N+][O-].COC(=O)C1CN1

| product | reaction energy (eV) |
|---|---|
| CO[C@@]1([C@H]2CN2)OC=NO1 | -0.95 |